Calculated reaction energies (gas phase, no zero-point energy; products apart; machine-learned potential, ±0.9 kcal/mol)

{"reactant": "CS(=O)(=O)CC(=O)CC(O)C(N)=O", "reactions_kcal_mol": [{"product": "CS(=O)(=O)CC(=O)CC(O)C(=N)O", "reaction_energy": 14.8, "type": "[1,3] hydrogen shift"}, {"product": "CS(=O)(=O)CC1(O)CC(O)=C(N)O1", "reaction_energy": 24.6}, {"product": "C=S(=O)(O)CC(=O)CC(O)C(N)=O", "reaction_energy": 46.9, "type": "[1,3] hydrogen shift"}, {"product": "CC(=O)CS(C)(=O)=O.NC(=O)C=O", "reaction_energy": 19.1}]}